[1,3] hydrogen shift, calculated reaction energy (electronic energies, gas phase; closed-shell steps only; ±0.6 kcal/mol)

(reaction energy; kcal/mol)
- C#Cn1nc(N)cc1O → C#Cn1[nH]c(=N)cc1O: +20.5
- Nc1nc(=O)[nH]cc1O → NC1=NC(=O)NCC1=O: +3.6
- SC1CONS1 → [S-]C1CON[SH+]1: +40.7
- CC(=O)/[NH+]=C\CC(N)=O → C=C(O)/[NH+]=C\CC(N)=O: +12.9
- CN1CCC1=O → CN1CC=C1O: +34.2
- O=C1CNC=C(O)N1 → O=C1CNCC(=O)N1: -22.4
- O=C1CNC=C(O)N1 → OC1=CNCC(O)=N1: +7.5
- C=C1CCC2(C)[BH2-][SH+]C12N → C=C1CC[C@@]2(C)[BH2-]S[C@@]12[NH3+]: +7.5
- COc1c[nH]c(=O)nc1N → COc1cnc(O)nc1N: -1.8
- COCc1c[nH]c(=O)nc1N → COCc1c[nH]c(=O)[nH]c1=N: +2.5
- BC(CC)C(=C)SC → [BH2-]=C(CC)C(=C)[SH+]C: +40.2
- CC(=O)C(=N)C(N)N → CC(=O)C(N)=C(N)N: -14.8
- CC1(C)CC/C(=C(/S)Br)CO1 → CC1(C)CCC(C(=S)Br)CO1: -5.2
- CC(C)c1c[nH]c(=O)nc1N → CC(C)C1C=[NH+]C([O-])=NC1=N: +40.6
- NC(=O)c1c[nH]c(=O)nc1N → N=C(O)c1c[nH]c(=O)nc1N: +11.8